Calculated relative energies of isomers, kcal/mol (electronic energies, gas phase; best shapes found; ±0.8 kcal/mol)

CC=C=C(/C(C)=N/O)C(C)O < C/C(=N\O)C(=C1CC1)C(C)O < C/C(=N\O)[C@@]1([C@@H](C)O)[C@@H]2C[C@@H]21
0, 7, 20